Calculated reaction energies (gas phase, no zero-point energy; reactants and products apart; machine-learned potential, ±0.03 eV)

reaction, reaction energy (eV)
CCC1(C)OOCC1=S -> C=O.CCC(C)=O.[C-]#[S+] | 0.12
CCC1(C)OOCC1=S -> CC[C@]12COO[C@@]1(C)S2 | -0.03
CCC1(C)OOCC1=S -> C=C.CC1=C(S)COO1 | 1.33
CCC1(C)OOCC1=S -> CCC(C)(O)C(=S)C=O | -2.33
CCC1(C)OOCC1=S -> C/C=C(\C)C(=S)COO | 0.62
CC(C)C#CC(N)O -> CC(C)C#CC=O.N | 0.40
CC(C)C#CC(N)O -> CC(C)C#CC=N.O | 0.42
CC(C)C#CC(N)O -> CC(C)C1=[C-]C(O)[NH2+]1 | 2.20
CC(C)C#CC(N)O -> C#CC(C)C.NC=O | -0.03
CC(C)C#CC(N)O -> C#CC(C)C.N=CO | 0.43
CC(C)C#CC(N)O -> CC(C)=C=C=CN.O | 0.73
C=C(C)C#C/C=C\P -> CC1=C=C=CC=[PH2]C1 | 1.58
C=C(C)C#C/C=C\P -> CC1=C=C=CC(P)C1 | 1.52
FB(F)F.O/C=C/OC(F)(F)F -> F.FB(F)O/C=C/OC(F)(F)F | 0.21
FB(F)F.O/C=C/OC(F)(F)F -> FB(F)OC(F)(F)F.O/C=C/F | 0.80